Calculated reactions, lowest barriers found (gas phase, no zero-point energy; products apart; from a machine-learned potential, ±0.6 kcal/mol)

**CO/C(CO)=N\CO**

| product | reaction energy (kcal/mol) | barrier (kcal/mol) | kind |
|---|---|---|---|
| COC1(NCO)CO1 | 15.9 | 45.9 |  |
| C.O=C(CO)/N=C/O | -15.2 | 64.4 | loss of methane |